Calculated reaction energies (gas phase, no zero-point energy; relative to separate molecules; ±0.7 kcal/mol)

Start: C=CC(N)=O.C=CN(C)C

| product | reaction energy (kcal/mol) |
|---|---|
| C=CC(=N)OC(C)N(C)C | -2 |
| CN(C)C1CCC=C(N)O1 | -15 |
| C=C(C/C=C(/N)O)N(C)C | -4 |
| CCC(C/C=N/C)C(N)=O | -36 |